Loss of hydrogen, calculated reaction energy (gas phase, electronic energies; products apart; closed-shell steps only)

(reaction energy; kcal/mol)
CCC(F)/C(S)=C(\N)O>>CCC(F)C(=S)C(N)=O.[H][H]  18.6 ± 0.6
CC1=C[SiH]1O>>CC1=C[Si]1=O.[H][H]  43.5 ± 0.3
O=C1C2=C1CCC2>>O=C1C2=CCC=C12.[H][H]  54.3 ± 0.3
C/N=C/C#CN>>CN=C=C=C=N.[H][H]  30.1 ± 0.4
CCC(N)N>>CCC(=N)N.[H][H]  19.3 ± 0.3
Cc1cnc[nH]1>>C=C1C=NC=N1.[H][H]  50.1 ± 0.4